Calculated reactions (gas phase, electronic energies; closed-shell steps only; machine-learned potential)

reactant: CCSC(=O)CSC
product: C=C(O)SCC.C=S
barrier: 2.32 ± 0.02 eV

reactant: CCSC(=O)CSC
product: C=C.CSCC(O)=S
barrier: 2.44 ± 0.02 eV

reactant: CCSC(=O)CSC
product: CCS.CSC=C=O
barrier: 2.81 ± 0.02 eV

reactant: CCSC(=O)CSC
product: CCS/C(O)=C/SC
barrier: 3.03 ± 0.02 eV

reactant: CCSC(=O)CSC
product: CCSC(C=O)SC
barrier: 3.07 ± 0.02 eV

reactant: CCSC(=O)CSC
product: CCSCC(=O)SC
barrier: 3.36 ± 0.03 eV

reactant: CC(=O)SCCN
product: CC(=O)NCCS
barrier: 1.47 ± 0.02 eV

reactant: CC(=O)SCCN
product: C=CN.CC(O)=S
barrier: 2.44 ± 0.02 eV

reactant: CC(=O)SCCN
product: CC(=S)OCCN
barrier: 2.64 ± 0.02 eV

reactant: CC(=O)SCCN
product: C=CSC(C)=O.N
barrier: 2.73 ± 0.02 eV

reactant: CC(=O)SCCN
product: C=C=O.NCCS
barrier: 3.01 ± 0.02 eV

reactant: CC(=O)SCCN
product: C=C(O)SCCN
barrier: 3.08 ± 0.02 eV

reactant: CC(=O)SCCN
product: [CH2-]/[S+]=C(/C)OCN
barrier: 3.38 ± 0.02 eV

reactant: CC(=O)SCCN
product: C=N.CSC(C)=O
barrier: 4.52 ± 0.02 eV

reactant: C=CCCC(=O)SCC#N
product: N#CCSC1=CCCCO1
barrier: 2.98 ± 0.03 eV

reactant: C=CCCC(=O)SCC#N
product: C=CCC=C=O.N#CCS
barrier: 3.02 ± 0.03 eV

reactant: C=CCCC(=O)SCC#N
product: N#CCSC1(O)CC=CC1
barrier: 3.06 ± 0.03 eV

reactant: C=CCCC(=O)SCC#N
product: C=CC/C=C1\OC(=N)CS1
barrier: 3.18 ± 0.03 eV

reactant: C=CCCC(=O)SCC#N
product: C=CC/C=C(\O)SCC#N
barrier: 3.26 ± 0.03 eV

reactant: C=CCCC(=O)SCC#N
product: C=CCCC(=O)C#N.C=S
barrier: 3.35 ± 0.09 eV

reactant: C=CCCC(=O)SCC#N
product: C=CC=C.N#CCSC=O
barrier: 3.44 ± 0.03 eV

reactant: C=CCCC(=O)SCC#N
product: C=C=NOC(=S)CCC=C
barrier: 3.92 ± 0.09 eV